Calculated relative energies of isomers, eV (gas phase, electronic energies; best shapes found; machine-learned potential, ±0.02 eV)

C[C@@H]1C=C[C@H](N)CC1 < C/C=C1\CCC(N)C1 < C=CC(C)C/C=C\N < C=CC(C)C/C=C/N < C=CC(N)C/C=C/C < C[C@@H]1C[C@@H]2[C@H]1C[C@@H]2N
0.00, 0.15, 0.80, 0.82, 0.92, 1.29

N=C(Br)C=C=CCF < N=C=C(Br)/C=C/CF < N=C(Br)C#CCCF < NC(Br)=C=C=CCF
0.00, 0.06, 0.12, 0.67

Cn1cccc1C#N < CC1C=CC(C#N)=N1 < CC1(C#N)C=CC=N1 < [C]1NCn2cccc21 < C/N=C/C=C=CC#N
0.00, 0.56, 0.66, 1.76, 2.05

CC1=CCC(=O)C(N)=C1 < CC1=CC(=N)C(=O)CC1 < CC1=CC(N)C(=O)C=C1 < CC1=CC(=[NH2+])C([O-])=CC1 < C=C/C(C)=C\C(N)=C=O < CC1=CC[C@@]2(O)C(=N)[C@@H]12 < C/C(C=C=N)=C/C[C]O
0.00, 0.17, 0.40, 0.78, 1.78, 2.03, 3.99